Calculated reactions, lowest barriers found (gas phase, electronic energies; relative to separate molecules; machine-learned potential, ±0.8 kcal/mol)

# C=P(C)(C)C.CSCOC(C)=O

| product | barrier (kcal/mol) | reaction energy (kcal/mol) |
|---|---|---|
| C=C(OCSC)OP(C)(C)(C)C | 17.5 | +0.2 |
| CC=P(C)(C)OC(C)OCSC | 73.1 | -10.6 |

* * *

# C=NP.CN(N)C=C=S

| product | barrier (kcal/mol) | reaction energy (kcal/mol) |
|---|---|---|
| CN(N)/C=C(/[S-])C[N+]#[PH2] | 11.3 | -11.2 |

* * *

# COC(=O)CCO.c1c[nH]cn1

| product | barrier (kcal/mol) | reaction energy (kcal/mol) |
|---|---|---|
| COC(O)(CCO)n1ccnc1 | 48.7 | +1.8 |
| COC(=O)[C@H](CO)[C@@H]1C=NCN1 | 61.5 | +6.0 |